Easiest calculated reactions found for O=C1C=CC(=O)O1, by partner (gas phase, electronic energies; reactants and products apart; machine-learned potential)

| partner | products | barrier (kcal/mol) | reaction energy (kcal/mol) |
|---|---|---|---|
| furan | O=C1OC(=O)[C@@H]2[C@H]1[C@H]1C=C[C@@H]2O1 | 14.8 ± 0.5 | -14.7 ± 0.5 |
| hydrogen sulfide | O=C1C=CC(O)(S)O1 | 36.5 ± 0.6 | -1.1 ± 0.6 |
| methyl azide | CN1N=N[C@H]2C(=O)OC(=O)[C@H]21 | 13.7 ± 0.8 | -21.1 ± 0.8 |
| water | O=C(O)/C=C\C(=O)O | 38.9 ± 0.3 | -10.9 ± 0.3 |
| performic acid | O=C1OC(=O)[C@H]2O[C@@H]12.O=CO | 25.5 ± 0.5 | -39.0 ± 0.4 |
| acetic acid | CC(=O)OC1(O)C=CC(=O)O1 | 14.1 ± 0.5 | -1.7 ± 0.4 |